Easiest reactions found, calculated (electronic energies, gas phase; products apart; ±0.6 kcal/mol)

reaction, reaction energy, barrier (kcal/mol)
C/C(O)=C(/CF)ON>>C=C(ON)C(C)=O.F,-3,27